Calculated reactions, lowest barriers found (gas phase, no zero-point energy; products apart; closed-shell steps only; machine-learned potential, ±0.5 kcal/mol)

# C=CO/N=C/[SiH3]

| product | barrier (kcal/mol) | reaction energy (kcal/mol) | kind |
|---|---|---|---|
| CC=O.N#C[SiH3] | 20.4 | -45.7 | loss of acetaldehyde |
| C#N.C=CO[SiH3] | 37.9 | -47.4 | loss of hydrogen cyanide |
| C=CONC=[SiH2] | 60.8 | 30.8 | [1,3] hydrogen shift |

# O=C1CC(=O)C(=S)C1

| product | barrier (kcal/mol) | reaction energy (kcal/mol) | kind |
|---|---|---|---|
| O=C1C=C(S)C(=O)C1 | 56.7 | -14.1 | [1,3] hydrogen shift |
| O=C1CC(O)=CC1=S | 64.0 | -3.0 | [1,3] hydrogen shift |
| O=C1C=C(O)C(=S)C1 | 67.3 | -11.5 | [1,3] hydrogen shift |